Calculated reactions, lowest barriers found (gas phase, no zero-point energy; relative to separate molecules; products apart, ions in contact; closed-shell steps only)

C=C/C(C#N)=[O+]\[BH2-]C(=O)C1CN1
  C/C=C(/C#N)OBC(=O)C1CN1   barrier 11.0 ± 0.8 kcal/mol, reaction energy -41.8 ± 0.8 kcal/mol  ([1,5] hydrogen shift)


CC(=S)P(C)C.COBC(=O)F
  COB(CP(C)C(C)=S)C(=O)F.[H][H]   barrier 43.6 ± 0.8 kcal/mol, reaction energy +1.4 ± 0.8 kcal/mol


O=NC(=O)[C@@H]1O[C@@H](O)[C@@]12CN2
  O=C[C@]1([C@@H](O)C(=O)N=O)CN1   barrier 43.2 ± 2.1 kcal/mol, reaction energy -16.1 ± 2.1 kcal/mol
  O/C=C1\CN1.O=CC(=O)N=O   barrier 63.0 ± 2.1 kcal/mol, reaction energy +31.2 ± 2.1 kcal/mol  (retro-[2+2] cycloaddition)
  N=C1C[C@H](C(=O)N=O)O[C@H]1O   barrier 66.6 ± 2.2 kcal/mol, reaction energy -33.6 ± 2.1 kcal/mol
  O=CO.O=NC(=O)/C=C1/CN1   barrier 69.3 ± 2.1 kcal/mol, reaction energy -6.2 ± 2.1 kcal/mol  (retro-[2+2] cycloaddition)


C=NC(OCCC)C(=C)Cl
  C#N.CCCO/C=C(\C)Cl   barrier 44.1 ± 0.7 kcal/mol, reaction energy +1.4 ± 0.7 kcal/mol  (loss of hydrogen cyanide)
  C=N/C=C(/C)Cl.CCC=O   barrier 46.4 ± 0.7 kcal/mol, reaction energy +2.2 ± 0.7 kcal/mol
  C#N.CCCO/C=C(/C)Cl   barrier 47.7 ± 0.7 kcal/mol, reaction energy +1.2 ± 0.7 kcal/mol  (loss of hydrogen cyanide)
  C=C(Cl)/C=N\C.CCC=O   barrier 48.9 ± 0.7 kcal/mol, reaction energy +7.5 ± 0.7 kcal/mol
  C=CC.C=NC(O)C(=C)Cl   barrier 70.4 ± 0.7 kcal/mol, reaction energy +14.9 ± 0.7 kcal/mol  (loss of propene)
  C#CCl.CCCO/C=N\C   barrier 76.7 ± 0.7 kcal/mol, reaction energy +38.6 ± 0.7 kcal/mol
  C#CC(N=C)OCCC.Cl   barrier 79.5 ± 0.7 kcal/mol, reaction energy +34.8 ± 0.7 kcal/mol  (loss of hydrogen chloride)
  CCCOC1(Cl)C=NCC1   barrier 80.6 ± 0.7 kcal/mol, reaction energy -23.9 ± 0.7 kcal/mol


C=C(N)C(F)(Cl)CN=O
  N=C1CONCC1(F)Cl   barrier 37.9 ± 0.6 kcal/mol, reaction energy -15.4 ± 0.6 kcal/mol
  C=C(N)C(F)(CCl)N=O   barrier 47.3 ± 2.1 kcal/mol, reaction energy -0.9 ± 0.6 kcal/mol
  C=C(N)/C(F)=C/N=O.Cl   barrier 48.7 ± 0.6 kcal/mol, reaction energy +13.1 ± 0.6 kcal/mol  (loss of hydrogen chloride)
  C=C(N)/C(Cl)=C\N=O.F   barrier 58.4 ± 0.6 kcal/mol, reaction energy +10.7 ± 0.6 kcal/mol  (loss of hydrogen fluoride)
  C=C(N)C(F)(Cl)/C=N/O   barrier 62.2 ± 0.6 kcal/mol, reaction energy -12.3 ± 0.6 kcal/mol  ([1,3] hydrogen shift)
  C=C=N.O=NCC(F)Cl   barrier 101.1 ± 0.7 kcal/mol, reaction energy +30.1 ± 0.6 kcal/mol


CC(=C=O)SS.N=CPN
  CC(C=O)(SS)P(N)C=N   barrier 28.8 ± 0.7 kcal/mol, reaction energy -27.0 ± 0.7 kcal/mol  (addition)
  C/C(=C/[O-])SS.N=CP=[NH2+]   barrier 41.3 ± 2.1 kcal/mol, reaction energy +22.8 ± 2.1 kcal/mol  (hydrogen transfer between molecules)


C=CC1=C(N)C1C
  C=CC(N)=C=CC   barrier 38.5 ± 0.7 kcal/mol, reaction energy -14.2 ± 0.5 kcal/mol
  C/C=C1C(C)=C\1N   barrier 57.7 ± 0.5 kcal/mol, reaction energy +1.7 ± 0.5 kcal/mol  ([1,5] hydrogen shift)
  C=CC(=C=N)CC   barrier 76.1 ± 0.5 kcal/mol, reaction energy -22.5 ± 0.5 kcal/mol
  C=CC(C=C)=CN   barrier 80.9 ± 2.1 kcal/mol, reaction energy -27.5 ± 0.5 kcal/mol
  CC/C=C1C=C\1N   barrier 81.7 ± 0.6 kcal/mol, reaction energy +6.0 ± 0.5 kcal/mol  ([1,5] shift of a group)
  C.C=CC1=CC1=N   barrier 84.9 ± 0.5 kcal/mol, reaction energy +19.3 ± 0.5 kcal/mol  (loss of methane)


C1=C[C@H]2C[C@@H]1N2.C=C=NC(=O)Cl
  C=C1N=C(Cl)O[C@@H]2[C@H]1[C@@H]1C[C@H]2N1   barrier 14.5 ± 0.9 kcal/mol, reaction energy -53.7 ± 0.9 kcal/mol  ([4+2] cycloaddition)


N[C@@H]1C(=O)[C@@]12CCO2
  [NH2+]=C/C([O-])=C1/CCO1   barrier 10.7 ± 0.6 kcal/mol, reaction energy -17.2 ± 2.1 kcal/mol  (ring opening)
  N/C=C1\CCO1.[C-]#[O+]   barrier 23.3 ± 2.1 kcal/mol, reaction energy -28.2 ± 0.6 kcal/mol  (retro-[2+1] cycloaddition)


CCC(N)C=C=N
  CC/C=C\C#N.N   barrier 34.2 ± 0.5 kcal/mol, reaction energy -13.0 ± 0.5 kcal/mol  (loss of ammonia)
  C#CN.CCC=N   barrier 49.7 ± 0.5 kcal/mol, reaction energy +32.1 ± 0.5 kcal/mol
  N=C[C@@H]1CC[C@@H]1N   barrier 60.0 ± 2.1 kcal/mol, reaction energy -2.3 ± 0.5 kcal/mol
  CCC(N)CC#N   barrier 66.1 ± 0.5 kcal/mol, reaction energy -27.7 ± 0.5 kcal/mol
  C=C=N.CCC=N   barrier 66.9 ± 0.5 kcal/mol, reaction energy +18.0 ± 0.5 kcal/mol
  CCC1CC(=N)N1   barrier 70.2 ± 0.5 kcal/mol, reaction energy -13.6 ± 0.5 kcal/mol
  CC.N#C/C=C/N   barrier 75.8 ± 0.5 kcal/mol, reaction energy -10.8 ± 0.5 kcal/mol  (loss of ethane)
  C/C=C\C=C=N.N   barrier 78.2 ± 0.5 kcal/mol, reaction energy +11.7 ± 0.5 kcal/mol  (loss of ammonia)
  CC.N=C=CC=N   barrier 102.5 ± 0.5 kcal/mol, reaction energy +14.1 ± 0.5 kcal/mol  (loss of ethane)


CCCOBOO
  CCCOB1OO1.[H][H]   barrier 49.8 ± 0.5 kcal/mol, reaction energy +11.8 ± 0.5 kcal/mol  (loss of hydrogen)
  C=CC.OBOO   barrier 70.1 ± 0.5 kcal/mol, reaction energy +13.0 ± 0.5 kcal/mol  (loss of propene)


SC/N=C1/CNCO1
  [S-]C/[NH+]=C1/CNCO1   barrier 34.6 ± 0.6 kcal/mol, reaction energy +26.3 ± 0.6 kcal/mol  ([1,3] hydrogen shift)
  C=NC/C(O)=N/CS   barrier 38.6 ± 0.6 kcal/mol, reaction energy +6.5 ± 0.6 kcal/mol
  O=CNC/C=N/CS   barrier 84.9 ± 0.6 kcal/mol, reaction energy -5.1 ± 0.6 kcal/mol